Calculated reactions, lowest barriers found (gas phase, no zero-point energy; reactants and products apart; closed-shell steps only)

reaction, reaction energy, barrier (kJ/mol)
C#CC(=C=O)C(O)(CC)OC -> C=C=C=C=O.CCC(=O)OC | 5 ± 2 | 146 ± 2
C#CC(=C=O)C(O)(CC)OC -> C#CC=C=O.CCC(=O)OC | -13 ± 2 | 189 ± 2
C#CC(=C=O)C(O)(CC)OC -> C#CC(=C=O)C(=O)CC.CO | 20 ± 2 | 195 ± 2
N/C=C/C(O)CCl -> Cl.N/C=C/CC=O | 43 ± 2 | 175 ± 2
N/C=C/C(O)CCl -> NC(O)/C=C/CCl | 7 ± 2 | 251 ± 2
N/C=C/C(O)CCl -> C=C(O)/C=C/N.Cl | 45 ± 2 | 270 ± 2
N/C=C/C(O)CCl -> N=CCC(O)CCl | -6 ± 2 | 273 ± 2
N/C=C/C(O)CCl -> C=CN.O=CCCl | 82 ± 2 | 284 ± 2
CC1C=CN=C(N(C)C)O1 -> C/C=C/C=N\C(=O)N(C)C | -14 ± 3 | 89 ± 3
CC1C=CN=C(N(C)C)O1 -> C/C=C\C=N/C(=O)N(C)C | -5 ± 3 | 105 ± 3
CC1C=CN=C(N(C)C)O1 -> CC1=CC=NC(N(C)C)O1 | 36 ± 3 | 216 ± 3
CC1C=CN=C(N(C)C)O1 -> CN(C)C1(C)N=CC=CO1 | 47 ± 3 | 289 ± 3
CC/C(Cl)=C(\O)SN -> CCC(Cl)C(=O)SN | -61 ± 2 | 236 ± 2
CC/C(Cl)=C(\O)SN -> C/C=C(/Cl)C(=O)SN.[H][H] | 91 ± 2 | 264 ± 2
CC/C(Cl)=C(\O)SN -> C.C=C(Cl)C(=O)SN | 29 ± 2 | 283 ± 2
CC/C(Cl)=C(\O)SN -> CC=C=C(O)SN.Cl | 145 ± 2 | 327 ± 2
C=C1C=C(S)NO1 -> N=C(S)C1CC1=O | -56 ± 2 | 112 ± 9
C=C1C=C(S)NO1 -> C=C1C=C([S-])[NH2+]O1 | 57 ± 2 | 150 ± 2
C=C1C=C(S)NO1 -> C=C1CC(=S)NO1 | -35 ± 2 | 214 ± 2
C=C1C=C(S)NO1 -> Cc1cc(S)no1 | -131 ± 2 | 289 ± 2
CN1CCOC2(CO2)C1 -> CN1CCOC(C=O)C1 | -70 ± 3 | 216 ± 3
CN1CCOC2(CO2)C1 -> CN1C=C(CO)OCC1 | -53 ± 3 | 220 ± 3
CN1CCOC2(CO2)C1 -> CN1CCOCC(=O)C1 | -65 ± 3 | 309 ± 3
CN1CCOC2(CO2)C1 -> C=CN(C)CC1(O)CO1 | 19 ± 3 | 351 ± 3
C=C1CC(C(C)NO)C1 -> C=C1CC(C(C)[NH2+][O-])C1 | 80 ± 3 | 205 ± 3
C=C1CC(C(C)NO)C1 -> C=C1CC(C(C)=N)C1.O | -120 ± 3 | 254 ± 3
C=C1CC(C(C)NO)C1 -> C/C=N\O.C=C1CCC1 | 49 ± 3 | 431 ± 3
C=C1CC(C(C)NO)C1 -> C#CC[C@H](C)[C@@H](C)NO | 32 ± 3 | 440 ± 3
CC1OCCN(C)CO1 -> C=COCN(C)CCO | 76 ± 3 | 290 ± 3
CC1OCCN(C)CO1 -> CC1O[CH-]C[NH+](C)CO1 | 285 ± 3 | 313 ± 3
CC1OCCN(C)CO1 -> CC=O.CN1CCOC1 | 69 ± 3 | 322 ± 3
CC1OCCN(C)CO1 -> C=CN(C)COC(C)O | 24 ± 3 | 339 ± 3
CC1OCCN(C)CO1 -> CCN(C)COC(C)=O | -78 ± 3 | 393 ± 9
C=C1C=CN=N1.C=NCC(=S)Cl -> C=N/C=C(\Cl)SCc1ccn[nH]1 | -197 ± 4 | 76 ± 4
C=C1C=CN=N1.C=NCC(=S)Cl -> C=N/C=C(\Cl)SC1(C)C=CN=N1 | -74 ± 4 | 100 ± 4
C=C1C=CN=N1.C=NCC(=S)Cl -> C=N/C=C(\Cl)SC1CC(=C)N=N1 | -74 ± 4 | 114 ± 4
C=C1C=CN=N1.C=NCC(=S)Cl -> C=C1[N-]N=CC1[N+](=C)CC(=S)Cl | 110 ± 4 | 118 ± 4
C=C1C=CN=N1.C=NCC(=S)Cl -> C=C1N=NCC1C/N=C/C(=S)Cl | -104 ± 4 | 123 ± 4
C=C1C=CN=N1.C=NCC(=S)Cl -> C=NC[C@]1(Cl)CC2=C[C@@H](N=N2)S1 | 38 ± 4 | 130 ± 4
C=CC(C)([SiH3])C(=C)C -> C=C/C(C)=C(/C)C[SiH3] | -30 ± 2 | 179 ± 2
C=CC(C)([SiH3])C(=C)C -> C=C(C)[C@]1(C)[SiH2][C@H]1C | 27 ± 2 | 223 ± 2
C=CC(C)([SiH3])C(=C)C -> C=C1C[C@H](C)[C@@]1(C)[SiH3] | 3 ± 2 | 261 ± 2
C=CC(C)([SiH3])C(=C)C -> C=C[C@]1(C)[SiH2]C[C@@H]1C | -30 ± 2 | 284 ± 9
C=CC(C)([SiH3])C(=C)C -> C#CC.C/C=C(\C)[SiH3] | 133 ± 2 | 294 ± 2
C=CC(C)([SiH3])C(=C)C -> C[C@H]1CC=C[C@@]1(C)[SiH3] | -77 ± 2 | 435 ± 2
CC(O)(Cl)C1=CCC1 -> CC(=O)C1=CCC1.Cl | 28 ± 2 | 114 ± 2
CC(O)(Cl)C1=CCC1 -> C=C(O)C1=CCC1.Cl | 71 ± 2 | 150 ± 2
CC(O)(Cl)C1=CCC1 -> C=CC(=C)C(C)(O)Cl | -24 ± 2 | 158 ± 3
CC(O)(Cl)C1=CCC1 -> C/C(O)=C1/C=CC1.Cl | 80 ± 2 | 174 ± 2
CC(O)(Cl)C1=CCC1 -> C/C(Cl)=C1\C=CC1.O | 67 ± 2 | 360 ± 2
C=C(Cl)[C-]1C2O[S+]12.C=C1NN(C)S1 -> C=C(Cl)[C@H]1SO[C@@H]1CC1=NN(C)S1 | -161 ± 4 | 78 ± 4
C=C(Cl)[C-]1C2O[S+]12.C=C1NN(C)S1 -> CN1N=C(CC(C)(Cl)[C-]2C3O[S+]23)S1 | -179 ± 4 | 98 ± 4
C=C(Cl)[C-]1C2O[S+]12.C=C1NN(C)S1 -> CN1N[C-](CC/C(Cl)=C2/C3O[S+]23)S1 | 81 ± 9 | 102 ± 9